Loss of hydrogen chloride, calculated reaction energy and barrier (gas phase, electronic energies; products apart; closed-shell steps only; machine-learned potential, ±0.6 kcal/mol)

(reaction energy, barrier; kcal/mol)
O=C1CNC1(Cl)Cl | Cl.O=C1CN=C1Cl | 11.2 | 32.5
CCCC(=N)C(C)(N)Cl | C=C(N)C(=N)CCC.Cl | 19.3 | 29.4
COC(CCl)=C1CC1 | C=C(OC)C1=CC1.Cl | 31.3 | 54.5
CC/C(C)=C(\C)C(=N)Cl | C=C(CC)C(C)=C=N.Cl | 26.0 | 45.5
CC(C)=C(C[SiH3])CCCl | C=CC(C[SiH3])=C(C)C.Cl | 15.9 | 58.5
C=C(C)C(=O)C(C)(Cl)CF | C=C(C)C(=O)C(=C)CF.Cl | 18.0 | 61.8
NS[C@@H]1C[C@H](Cl)C[C@H]1N | Cl.NS[C@@H]1C=CC[C@H]1N | 19.7 | 58.4
N=C(Cl)C1(F)CC1 | Cl.N=C1[C@@H]2C[C@]12F | 48.1 | 74.7
CC/C(CC(C)Cl)=N/C | C=CC/C(CC)=N\C.Cl | 21.3 | 56.6
CC/C(C)=C(\C)C(=N)Cl | CC/C(C)=C(\C)C#N.Cl | -0.5 | 30.8